Calculated reactions, lowest barriers found (electronic energies, gas phase; reactants and products apart; closed-shell steps only)

O=C1O[SiH2]1.P/C=C/CSCl
→ O=CO[SiH2]P/C=C/CSCl: activation energy 113 ± 3 kJ/mol; reaction energy -241 ± 3 kJ/mol

* * *

C1=C2CCOC12.C=CC(=N)C#N
→ C/C=C(/C#N)NC12C=C1CCO2: activation energy 238 ± 9 kJ/mol; reaction energy -104 ± 4 kJ/mol

* * *

C=C(N)C(C)(NC)OC
→ C=C(N)/C(C)=N\C.CO: activation energy 197 ± 3 kJ/mol; reaction energy 64 ± 3 kJ/mol
→ C=O.CN/C(C)=C(\C)N: activation energy 219 ± 3 kJ/mol; reaction energy 66 ± 3 kJ/mol
→ CNC(C)(OC)C(C)=N: activation energy 248 ± 3 kJ/mol; reaction energy -17 ± 3 kJ/mol

* * *

CSSCCc1ccccc1
→ CS.S=CCc1ccccc1: activation energy 297 ± 3 kJ/mol; reaction energy 120 ± 3 kJ/mol
→ C=S.SCCc1ccccc1: activation energy 298 ± 3 kJ/mol; reaction energy 136 ± 3 kJ/mol
→ CSSC1CC12C=CCC=C2: activation energy 384 ± 3 kJ/mol; reaction energy 168 ± 3 kJ/mol
→ C1=C[C@H]2CCSSC[C@@H]2C=C1: activation energy 467 ± 3 kJ/mol; reaction energy 80 ± 3 kJ/mol

* * *

CN(C)CSSCC(F)F
→ CN(C)CSS/C=C/F.F: activation energy 282 ± 3 kJ/mol; reaction energy 95 ± 3 kJ/mol
→ CN(C)CS.FC(F)C=S: activation energy 288 ± 3 kJ/mol; reaction energy 137 ± 3 kJ/mol
→ CN(C)CSS/C=C\F.F: activation energy 296 ± 3 kJ/mol; reaction energy 98 ± 3 kJ/mol
→ CN(C)CSSC(F)CF: activation energy 307 ± 3 kJ/mol; reaction energy 44 ± 3 kJ/mol
→ CN(C)C=S.FC(F)CS: activation energy 309 ± 9 kJ/mol; reaction energy 34 ± 3 kJ/mol

* * *

O=N[C@H]1O[C@]1(F)P
→ FC1(P)OC=NO1: activation energy 142 ± 9 kJ/mol; reaction energy -198 ± 2 kJ/mol
→ C#[N+][O-].O=C(F)P: activation energy 145 ± 9 kJ/mol; reaction energy -83 ± 2 kJ/mol
→ O=NC(O)C(F)=P: activation energy 224 ± 2 kJ/mol; reaction energy -59 ± 2 kJ/mol
→ O/N=C1/OC1(F)P: activation energy 257 ± 2 kJ/mol; reaction energy -23 ± 2 kJ/mol

* * *

CCC(C)(N)B1C=C1Cl
→ CCC1(C)[NH2+]B1/C=[C-]/Cl: activation energy 187 ± 3 kJ/mol; reaction energy 173 ± 3 kJ/mol
→ C/C([NH3+])=[B-]1C=C\1Cl.C=C: activation energy 275 ± 3 kJ/mol; reaction energy 287 ± 3 kJ/mol
→ C.CCC(=N)B1C=C1Cl: activation energy 300 ± 9 kJ/mol; reaction energy 59 ± 3 kJ/mol
→ CC.CC(=N)B1C=C1Cl: activation energy 424 ± 3 kJ/mol; reaction energy 68 ± 3 kJ/mol

* * *

CN=C=C=C(OC)C(N)=S
→ C/N=C\C#CC(N)=S.C=O: activation energy 224 ± 3 kJ/mol; reaction energy 73 ± 3 kJ/mol
→ C=[N+]=C=C/C(OC)=C(/N)[S-]: activation energy 256 ± 3 kJ/mol; reaction energy 49 ± 3 kJ/mol